[R]C#N with 1,3-butadiene ([4+2] cycloaddition): computed barriers against R (gas phase, no zero-point energy; relative to separate molecules; lowest routes found)

R = acetoxy: C=CC=C.CC(=O)OC#N → CC(=O)OC1=NCC=CC1

barrier, kJ/mol
C=CC=C.N#CB(O)O → OB(O)C1=NCC=CC1: 134 ± 3
C=CC=C.N#CCl → ClC1=NCC=CC1: 109 ± 2
C=CC=C.N#Cc1ccc(C#N)cc1 → N#Cc1ccc(C2=NCC=CC2)cc1: 120 ± 4
C#N.C=CC=C → C1=CCN=CC1: 117 ± 2
C=CC=C.CC#N → CC1=NCC=CC1: 130 ± 2
C=CC=C.N#CC(F)(F)F → FC(F)(F)C1=NCC=CC1: 85 ± 3
C=CC=C.CC(=O)OC#N → CC(=O)OC1=NCC=CC1: 109 ± 3